Calculated reaction energies (gas phase, electronic energies; products apart; ±2 kJ/mol)

reactant: O[C@@H](Cl)C1=C[C@H]2C[C@@H]12
product: Cl.O=CC1=C[C@H]2C[C@@H]12
reaction energy: +32 kJ/mol

reactant: O[C@@H](Cl)C1=C[C@H]2C[C@@H]12
product: OC(Cl)C1=CCC=C1
reaction energy: -191 kJ/mol

reactant: O[C@@H](Cl)C1=C[C@H]2C[C@@H]12
product: C=C1C=C[C@@H]1[C@@H](O)Cl
reaction energy: -79 kJ/mol

reactant: O[C@@H](Cl)C1=C[C@H]2C[C@@H]12
product: C=C1C=C(C(O)Cl)C1
reaction energy: -78 kJ/mol

reactant: O[C@@H](Cl)C1=C[C@H]2C[C@@H]12
product: O/C(Cl)=C1\C=CCC1
reaction energy: -192 kJ/mol